Loss of hydrogen cyanide, calculated (gas phase, no zero-point energy; products apart; closed-shell steps only; machine-learned potential, ±2 kJ/mol)

(reaction energy; kJ/mol)
CC1(C#N)CNC=N1 → C#N.CC1=NC=NC1: 79
C=CC(Cl)OC=N → C#N.C=CC(O)Cl: 42
C=CC(OC=N)C(N)=O → C#N.C=CC(O)C(N)=O: 41
C=CC(OC=N)B(O)O → C#N.C=CC(O)B(O)O: 47
C#CC(C=C)OC=N → C#CC(O)C=C.C#N: 50
C=CC(OC=N)c1ccco1 → C#N.C=CC(O)c1ccco1: 50